Dissociation: 6 computed examples (electronic energies, gas phase; products in contact; closed-shell steps only)

(barrier, reaction energy; kcal/mol)
CNC(C)(Br)CCS | C/[NH+]=C(/C)CCS.[Br-] | 14.8 ± 0.6 | 4.9 ± 0.6
OCC(Cl)N[SiH3] | OC/C=[NH+]/[SiH3].[Cl-] | 19.0 ± 0.4 | 13.8 ± 0.4
CCN(C)C(CO)SC | CC/[N+](C)=C\CO.C[S-] | 73.3 ± 2.1 | 46.0 ± 0.7
CC#C[C@@](N)(Br)[C@@H](C)CCl | CC#CC(=[NH2+])C(C)CCl.[Br-] | 15.4 ± 0.7 | 6.1 ± 0.8
C=C[C@@H](C=O)N[C@H](C)Br | C=CC(C=O)/[NH+]=C/C.[Br-] | 19.8 ± 0.7 | 8.0 ± 0.7
C=N[C@@H](C)[C@@](N)(O)Cl | C=NC(C)C(=[NH2+])O.[Cl-] | 10.4 ± 0.6 | -1.7 ± 0.6